Computed reactions, easiest found (electronic energies, gas phase; relative to the pair in contact; products in contact; ±0.6 kcal/mol)

reactant: NC(=O)CCCl.[C-]#N
product: C#N.N=C([O-])CCCl
barrier: 6 kcal/mol
reaction energy: 5 kcal/mol

reactant: NC(=O)CCCl.[C-]#N
product: C#N.C=CC(N)=O.[Cl-]
barrier: 19 kcal/mol
reaction energy: -19 kcal/mol

reactant: NC(=O)CCCl.[C-]#N
product: C=C.N=C=O.[C-]#[NH+].[Cl-]
barrier: 48 kcal/mol
reaction energy: 8 kcal/mol